Loss of chloride, calculated barrier (gas phase, electronic energies; closed-shell steps only; machine-learned potential, ±0.03 eV)

barrier in eV
C=C=C(Br)C(P)(Cl)OCC>>C=C1C(Br)=C(P)[O+]1CC.[Cl-]  2.69
O=C1COC1(Cl)OCl>>O=C(Cl)OCC#[O+].[Cl-]  1.03
CS[C@H](CCl)[C@@H](Cl)CN>>C[S+]1C(CN)C1CCl.[Cl-]  1.58
C[C@H](NO)[C@@H](C)[C@](C)(F)Cl>>C/C(F)=C(\C)C(C)[NH2+]O.[Cl-]  2.77
CC(Cl)(CO)CNO>>C=C(CO)C[NH2+]O.[Cl-]  2.60
CN1C[C@H](O)[C@@]1(Cl)CF>>C[NH+]1CC(O)/C1=C/F.[Cl-]  3.08
C=C(CC)N[C@H]1C[C@H]1Cl>>CC/C(C)=[NH+]/C1C=C1.[Cl-]  2.39